Easiest reactions found, calculated (gas phase, electronic energies; closed-shell steps only; from a machine-learned potential)

# C/C(C#CC(F)Cl)=C(/N)C=S
  CC(=C=CC(F)Cl)C(=N)C=S   reaction energy 16 ± 3 kJ/mol   activation energy 198 ± 3 kJ/mol  ([1,5] hydrogen shift)
  CC(=C=C=CCl)C(N)(F)C=S   reaction energy 61 ± 3 kJ/mol   activation energy 290 ± 3 kJ/mol  ([1,5] shift of a group)
# O=C1CCN=C(F)C1=O
  C=C/N=C(/F)C(=O)C=O   reaction energy 102 ± 3 kJ/mol   activation energy 309 ± 3 kJ/mol
  O=C1CC=NC(F)=C1O   reaction energy -23 ± 3 kJ/mol   activation energy 319 ± 3 kJ/mol  ([1,5] hydrogen shift)
  O=CC1CN=C(F)C1=O   reaction energy -8 ± 3 kJ/mol   activation energy 326 ± 3 kJ/mol
  O=C1C([O-])=CC[NH+]=C1F   reaction energy 146 ± 9 kJ/mol   activation energy 335 ± 3 kJ/mol  (hydrogen shift)
# C=C(BO)C1(C)ON1C
  C=C(B(O)NC)C(C)=O   reaction energy -372 ± 3 kJ/mol   activation energy 141 ± 3 kJ/mol
  C=C(BO)C(=O)N(C)C   reaction energy -256 ± 3 kJ/mol   activation energy 166 ± 9 kJ/mol
  C=C(BO)/C(C)=[N+](/C)[O-]   reaction energy -59 ± 3 kJ/mol   activation energy 167 ± 3 kJ/mol  (ring opening)
  C=NC(C)(O)C(=C)BO   reaction energy -179 ± 3 kJ/mol   activation energy 214 ± 3 kJ/mol
  C=C(BO)C(=C)N(C)O   reaction energy -14 ± 3 kJ/mol   activation energy 254 ± 3 kJ/mol
  C=C1B(O)ON(C)C1C   reaction energy -231 ± 3 kJ/mol   activation energy 291 ± 3 kJ/mol